[1,2] shift of a group, calculated (gas phase, no zero-point energy; closed-shell steps only)

barrier in kcal/mol
O=C1C=CC([O-])(OO)C=C1 → O=C1C=CC([O-])=CC1OO: 11.0 ± 0.4
C=C(N)C(C)SOO → C=C(N)C(C)S(=O)O: 11.4 ± 2.1
C[C@@H]1C(=O)[C@](C)(N)C1=O → CC1=C([O-])C(C)C(=O)[NH2+]1: 32.5 ± 0.6
CNCC(C)(S)Br → CNC[C-](C)[SH+]Br: 39.4 ± 0.5
CCP(CCO)NO → CCP(=N)(O)CCO: 43.2 ± 2.1
CP(C)C(C)(F)CN → CC(CN)=P(C)(C)F: 59.4 ± 0.6
C=C(C)C(=O)C(=N)F → C=C(C)C(=O)N[C]F: 61.5 ± 0.6
CC1(O)CONCO1 → CC1(O)C[NH+]([O-])CO1: 65.9 ± 2.1
C=C/C(CN)=N/CCCCC → C=C/C(=N/CCCCC)[NH2+][CH2-]: 74.0 ± 0.8
CC1(F)CCC1=N → CC1(F)CC[C]N1: 80.6 ± 2.1